Loss of acetone: 7 computed examples (gas phase, electronic energies; products apart; closed-shell steps only; from a machine-learned potential, ±0.6 kcal/mol)

barrier, reaction energy in kcal/mol
- CNNC(C)(C)O → CC(C)=O.CNN: 42.5, 11.3
- CCNC(C)(C)O → CC(C)=O.CCN: 38.9, 9.7
- CC(=O)CC(=O)CC(=O)N(C)C → CC(C)=O.CN(C)C(=O)C=C=O: 90.7, 24.9
- CC(C)(O)ONC[SiH3] → CC(C)=O.ONC[SiH3]: 47.6, 14.2
- CSC#CC(C)(C)O → C#CSC.CC(C)=O: 73.2, 12.5
- CC(C)(O)C#CBr → C#CBr.CC(C)=O: 74.1, 12.0
- C=C(C)ON1CCC1 → C1=NCC1.CC(C)=O: 30.6, -27.2